Calculated reactions, lowest barriers found (electronic energies, gas phase; reactants and products apart; closed-shell steps only)

Reactant: COC(=N)C(N)(N)CCl
Product: COC(=N)C(=N)CCl.N
Barrier: 59.2 ± 0.6 kcal/mol
Reaction energy: 17.5 ± 0.6 kcal/mol

Reactant: COC(=N)C(N)(N)CCl
Product: CO.N#CC(N)(N)CCl
Barrier: 68.7 ± 0.6 kcal/mol
Reaction energy: 18.5 ± 0.6 kcal/mol

Reactant: COC(=N)C(N)(N)CCl
Product: COC(=N)C(N)([NH3+])[CH-]Cl
Barrier: 71.7 ± 0.6 kcal/mol
Reaction energy: 61.3 ± 0.6 kcal/mol

Reactant: COC(=N)C(N)(N)CCl
Product: COC=N.N=C(N)CCl
Barrier: 72.8 ± 0.6 kcal/mol
Reaction energy: 15.6 ± 0.6 kcal/mol

Reactant: COC(=N)C(N)(N)CCl
Product: CCl.COC(=N)C(=N)N
Barrier: 79.9 ± 0.6 kcal/mol
Reaction energy: 13.1 ± 0.6 kcal/mol

Reactant: COC(=N)C(N)(N)CCl
Product: CC(N)(N)C(=N)OCCl
Barrier: 87.7 ± 0.6 kcal/mol
Reaction energy: 0.4 ± 0.6 kcal/mol


Reactant: C=C(OC)C(Br)CCC=O
Product: CO[C@@]1(C)OC=CC[C@H]1Br
Barrier: 44.7 ± 0.7 kcal/mol
Reaction energy: -9.6 ± 0.7 kcal/mol

Reactant: C=C(OC)C(Br)CCC=O
Product: COC1=C(Br)CCC(O)C1
Barrier: 49.8 ± 0.7 kcal/mol
Reaction energy: -7.6 ± 0.7 kcal/mol

Reactant: C=C(OC)C(Br)CCC=O
Product: C=C(Br)C(=C)OC.C=CO
Barrier: 63.8 ± 0.7 kcal/mol
Reaction energy: 33.0 ± 0.7 kcal/mol

Reactant: C=C(OC)C(Br)CCC=O
Product: COC1=C(Br)CCCOC1
Barrier: 67.2 ± 0.7 kcal/mol
Reaction energy: 9.3 ± 0.7 kcal/mol

Reactant: C=C(OC)C(Br)CCC=O
Product: C=C(OC)C(Br)C/C=C\O
Barrier: 78.3 ± 0.7 kcal/mol
Reaction energy: 7.9 ± 0.7 kcal/mol

Reactant: C=C(OC)C(Br)CCC=O
Product: C=C=C(Br)CCC=O.CO
Barrier: 79.8 ± 0.7 kcal/mol
Reaction energy: 35.0 ± 0.7 kcal/mol


Reactant: N#C[C@@H]1O[C@@H]1CCO
Product: N#C[C@H](O)[C@H]1CCO1
Barrier: 56.5 ± 0.6 kcal/mol
Reaction energy: -4.9 ± 0.6 kcal/mol

Reactant: N#C[C@@H]1O[C@@H]1CCO
Product: N#CC(O)/C=C/CO
Barrier: 61.4 ± 0.6 kcal/mol
Reaction energy: -10.4 ± 0.6 kcal/mol

Reactant: N#C[C@@H]1O[C@@H]1CCO
Product: N=C=CO/C=C\CO
Barrier: 64.5 ± 0.6 kcal/mol
Reaction energy: 28.4 ± 0.6 kcal/mol

Reactant: N#C[C@@H]1O[C@@H]1CCO
Product: C=C[C@H]1O[C@H]1C#N.O
Barrier: 67.6 ± 0.6 kcal/mol
Reaction energy: 11.4 ± 0.6 kcal/mol

Reactant: N#C[C@@H]1O[C@@H]1CCO
Product: N#CC(=O)CCCO
Barrier: 68.0 ± 2.1 kcal/mol
Reaction energy: -22.2 ± 0.6 kcal/mol


Reactant: CN(C)CCO.CPC(N)=C=S
Product: CN(C)CCO.CPC(=N)C=S
Barrier: 36.6 ± 2.2 kcal/mol
Reaction energy: -5.2 ± 0.8 kcal/mol